Isomers, calculated energies in eV (gas phase, electronic energies; best shapes found; ±0.02 eV)

| isomer | energy |
|---|---|
| CCOC(=O)C(C)N | 0.00 |
| CCO/C(O)=C(/C)N | 1.14 |
| CCO[C@@]1(O)N[C@H]1C | 1.53 |

| isomer | energy |
|---|---|
| CN[SiH2]NCC(=O)S | 0.00 |
| CNN1CC(S)O[SiH2]1 | 1.12 |
| CNN([SiH3])CC(=O)S | 2.24 |
| CNN([SiH3])CC(O)=S | 2.38 |
| CNN([SiH3])/C=C(\O)S | 2.80 |
| CNN([SiH3])/C=C(/O)S | 2.96 |

| isomer | energy |
|---|---|
| S=C1CC[C@H]2C[C@@H]1C2 | 0.00 |
| SC1=CC[C@H]2C[C@@H]1C2 | 0.15 |
| C=C[C@H]1C[C@@H](C=S)C1 | 0.92 |
| S=CCCC1C=CC1 | 1.17 |
| SC1=C2CC(CC1)C2 | 1.91 |

| isomer | energy |
|---|---|
| S=C1CNC(Cl)C1 | 0.00 |
| C=C(C=N)CSCl | 0.67 |
| Cl[C@@H]1NC[C@@]12CS2 | 1.09 |
| SCC1=CNC1Cl | 1.37 |

| isomer | energy |
|---|---|
| N=COC(C=O)C(F)=S | 0.00 |
| O=CC1=C(F)SNCO1 | 0.30 |
| C=NS/C(F)=C(\O)C=O | 0.70 |
| FC12OC=C1OCNS2 | 1.45 |

| isomer | energy |
|---|---|
| FC#CC[SiH2]F | 0.00 |
| FC1=CC(F)[SiH2]1 | 0.99 |
| FC(F)=C=C[SiH3] | 1.72 |
| F/C=C1\[SiH2]C1F | 1.99 |
| F/C=C1/[SiH2]C1F | 2.01 |
| FC#CC(F)[SiH3] | 2.64 |
| F[C]/C([SiH3])=C\F | 3.30 |

| isomer | energy |
|---|---|
| CC1CC(=N)CP1C | 0.00 |
| C=C1CP(C)C(C)N1 | 0.32 |
| C=CP(C)CC(C)=N | 0.76 |
| C=CP(C)CC(=C)N | 0.90 |
| C=C(N)CC/C=P\C | 1.11 |
| CP1C[C-]2CC1C[NH2+]2 | 2.54 |
| C=CP(C)/C=C(/[CH2-])[NH3+] | 3.00 |

| isomer | energy |
|---|---|
| CC1(Br)CC=NC1 | 0.00 |
| Br[C@]12CN[C@H](C1)C2 | 0.94 |
| C=CNCC(=C)Br | 1.07 |
| NCC1(Br)C=CC1 | 1.20 |
| Br[C@@]12[CH-][C@@H](C1)[NH2+]C2 | 3.91 |

| isomer | energy |
|---|---|
| CC1=[O+]CC(C)(C)C1 | 0.00 |
| CC(=[OH+])CC=C(C)C | 0.51 |
| CC(=O)CC[C+](C)C | 1.06 |

| isomer | energy |
|---|---|
| C/C=C/C(C)=C=CO | 0.00 |
| C#C/C(C)=C/C(C)O | 0.13 |
| C=C=C(C)[C@@H]1C[C@H]1O | 0.51 |
| C#C[C@@H](C)[C@H]1O[C@@H]1C | 0.66 |